Calculated reactions, lowest barriers found (electronic energies, gas phase; reactants and products apart; closed-shell steps only)

Start: CC(=S)/C(F)=C(/F)CCl

| product | reaction energy (kcal/mol) | barrier (kcal/mol) |
|---|---|---|
| CC1=C(F)C(F)(CCl)S1 | +0.2 ± 0.6 | 25.8 ± 0.6 |
| C/C(S)=C(F)/C(F)=C/Cl | +2.0 ± 0.6 | 26.8 ± 0.6 |
| C/C(S)=C(F)/C(F)=C\Cl | +3.9 ± 0.6 | 29.2 ± 0.6 |
| C=C(F)/C(F)=C(/C)SCl | +3.5 ± 0.6 | 36.5 ± 0.6 |
| C[C@@H]1S[C@@]1(F)/C(F)=C\Cl | +2.8 ± 0.6 | 59.4 ± 2.1 |
| F/C(=C1/CS1)C(F)CCl | +8.1 ± 0.6 | 64.4 ± 2.1 |
| CC(=S)C(F)=C=CCl.F | +24.8 ± 0.6 | 80.5 ± 0.6 |

Start: C1=C2NCCC12.CNSC(=N)N

| product | reaction energy (kcal/mol) | barrier (kcal/mol) |
|---|---|---|
| CNSC(N)(N)[C@@H]1C2=NCC[C@@H]21 | -22.8 ± 0.8 | 28.7 ± 0.8 |

Start: C=CB/C(O)=C/C

| product | reaction energy (kcal/mol) | barrier (kcal/mol) |
|---|---|---|
| C[C@@H]1B[C@H](C)C1=O | +0.7 ± 0.5 | 56.1 ± 0.5 |

Start: O=C/C(=C\P)N1CCOC1

| product | reaction energy (kcal/mol) | barrier (kcal/mol) |
|---|---|---|
| O/C=C(\C=P)N1CCOC1 | +10.5 ± 0.7 | 27.6 ± 0.7 |
| O=CC1(N2CCOC2)CP1 | +1.4 ± 0.7 | 47.0 ± 0.7 |
| C1=C(N2CCOC2)CPO1 | -14.4 ± 0.7 | 48.3 ± 0.7 |
| C=CN(CO)/C(C=O)=C/P | +4.4 ± 0.7 | 86.4 ± 0.7 |

Start: [SiH3][C@@]1(Cl)C[C@@H](S)S1

| product | reaction energy (kcal/mol) | barrier (kcal/mol) |
|---|---|---|
| S[C@@H]1C[C@@H]([SiH2]Cl)S1 | -38.1 ± 0.5 | 32.6 ± 0.5 |
| Cl.[SiH3]C1=CC(S)S1 | +17.0 ± 0.5 | 44.2 ± 0.5 |
| [SiH3]C(S)(Cl)CC=S | +4.2 ± 0.5 | 46.2 ± 0.5 |
| [SiH3]C(=S)CC(S)Cl | +3.1 ± 0.5 | 46.9 ± 0.5 |
| Cl.[SiH2]=C1CC(S)S1 | +35.0 ± 0.5 | 48.9 ± 0.5 |
| C=C([SiH3])Cl.S=CS | +19.8 ± 0.5 | 51.6 ± 2.1 |
| S[C@@H]1C[C@@H](Cl)[SiH2]S1 | -37.1 ± 0.5 | 56.3 ± 0.5 |
| [SiH3]C(Cl)CC(=S)S | -5.0 ± 0.5 | 62.5 ± 2.1 |
| [SiH3][C@@]1(Cl)C[C@H]1SS | +4.5 ± 0.5 | 68.2 ± 2.1 |

Start: C[C@@H]1C(=N)N[C@@H]1Cl

| product | reaction energy (kcal/mol) | barrier (kcal/mol) |
|---|---|---|
| CC1C=NC1=N.Cl | +26.9 ± 0.5 | 37.6 ± 0.5 |
| CC(C=N)C(=N)Cl | -1.9 ± 0.5 | 51.6 ± 0.5 |
| C[C@@H]1C(N)=N[C@@H]1Cl | +0.9 ± 0.5 | 60.5 ± 0.5 |
| C/C=C\Cl.N=C=N | +17.0 ± 0.5 | 62.3 ± 0.5 |
| CCC(Cl)NC#N | -6.3 ± 0.5 | 88.1 ± 0.6 |
| CC1=C(N)NC1Cl | +13.5 ± 0.5 | 89.8 ± 0.5 |